Easiest reactions found, calculated (gas phase, no zero-point energy; reactants and products apart; closed-shell steps only; machine-learned potential)

Reactions of N/C=C(/C=O)C(F)(Cl)C(=O)O
- Cl.N=C/C(C=O)=C(/F)C(=O)O: barrier 22 ± 1 kcal/mol   ΔE = +24 ± 1 kcal/mol  (loss of hydrogen chloride)
- Cl.N=C/C(C=O)=C(\F)C(=O)O: barrier 31 ± 1 kcal/mol   ΔE = +24 ± 1 kcal/mol  (loss of hydrogen chloride)
- O.O=CC1=CNC(=O)C1(F)Cl: barrier 57 ± 1 kcal/mol   ΔE = +11 ± 1 kcal/mol  (loss of water)
Reactions of C#CC(N)(N)C(=C)C#CO
- C=C=C=C(O)C=C=C(N)N: barrier 33 ± 1 kcal/mol   ΔE = -15 ± 1 kcal/mol  ([3,3] sigmatropic shift)
- C#CC(N)(N)C(C)=C=C=O: barrier 60 ± 1 kcal/mol   ΔE = -18 ± 1 kcal/mol  ([1,5] hydrogen shift)
- C=C(C#CO)C1(N)NC1=C: barrier 89 ± 1 kcal/mol   ΔE = +1 ± 1 kcal/mol
Reactions of C=COCBO.CC(N)OCCl
- C=COCB(O)OC(C)N.CCl: barrier 66 ± 1 kcal/mol   ΔE = -46 ± 1 kcal/mol
Reactions of O=C1ON2COC12
- C=NOC(=O)C=O: barrier 30 ± 2 kcal/mol   ΔE = -23 ± 1 kcal/mol
- O=C=COCN=O: barrier 44 ± 2 kcal/mol   ΔE = +21 ± 1 kcal/mol
- C=O.O=C1C=NO1: barrier 58 ± 2 kcal/mol   ΔE = +7 ± 1 kcal/mol  (retro-[2+2] cycloaddition)
- OC1=C2OCN2O1: barrier 100 ± 1 kcal/mol   ΔE = +61 ± 1 kcal/mol  ([1,3] hydrogen shift)
Reactions of C=C(CC#CCC)[SiH2]S
- C=CCC#CCC.[SiH2]=S: barrier 50 ± 1 kcal/mol   ΔE = +29 ± 1 kcal/mol
- C=C1C/C(=C\CC)S[SiH2]1: barrier 55 ± 1 kcal/mol   ΔE = -25 ± 1 kcal/mol
- CCC#CCC1(C)[SiH2]S1: barrier 55 ± 1 kcal/mol   ΔE = +5 ± 1 kcal/mol
- C#C[SiH2]S.C=C=CCC: barrier 65 ± 1 kcal/mol   ΔE = +33 ± 1 kcal/mol
- CCC1=CC=C([SiH2]S)C1: barrier 69 ± 1 kcal/mol   ΔE = -36 ± 1 kcal/mol
Reactions of BC1(C)CNOC(=O)C1=S
- CC1(C(=S)C(=O)O)[BH2-][NH+]=C1: barrier 54 ± 1 kcal/mol   ΔE = -55 ± 1 kcal/mol
- C[C@@]12BO[C@]1([C]S)ONC2: barrier 64 ± 1 kcal/mol   ΔE = +19 ± 1 kcal/mol
- BC(C)(C=N)C(=S)C(=O)O: barrier 66 ± 2 kcal/mol   ΔE = -26 ± 1 kcal/mol